Calculated relative energies of isomers, kcal/mol (gas phase, no zero-point energy; best shapes found; ±0.5 kcal/mol)

| isomer | energy |
|---|---|
| C/C=C(/C=O)PN | 0.0 |
| C/C=C(\C=O)PN | 3.2 |
| CC1OC/C1=P/N | 23.2 |
| CC1OC=C1PN | 25.0 |
| CC1=[O+][CH-]C1PN | 69.4 |

---

| isomer | energy |
|---|---|
| C#CCC1=C(Cl)CCC1 | 0.0 |
| C=C1CC12CCC=C2Cl | 5.8 |
| ClC1=C(C2C=C2)CCC1 | 20.4 |